Easiest reactions found, calculated (gas phase, electronic energies; relative to separate molecules; closed-shell steps only; from a machine-learned potential, ±0.8 kcal/mol)

reaction, reaction energy, barrier (kcal/mol)
C=C1OC(C)CSS1>>C=CCSSC(C)=O  -9  45
C=C1OC(C)CSS1>>CC(=S)OC(C)C=S  5  53
C=C1OC(C)CSS1>>C/C=C/SSC(C)=O  -10  54
C=C1OC(C)CSS1>>C=CCSSC(=C)O  8  60
COCC(P)P.CSSC1C=C1>>CO[C@@H](C(P)P)[C@H]1C[C@@H]1SSC  -51  74
C=C(C=O)ON.N#CC(Br)Br>>NOC1=COC(C(Br)Br)=NC1  -18  30
C=C(C=O)ON.N#CC(Br)Br>>C=C(ON)C(O)N=C=C(Br)Br  10  35
C=C(C=O)ON.N#CC(Br)Br>>N=C(CC(=C=O)ON)C(Br)Br  -5  43
C=C(C=O)ON.N#CC(Br)Br>>NOC(C=O)CN=C=C(Br)Br  8  47
C=C(C=O)ON.N#CC(Br)Br>>NOC(=C=O)C/N=C/C(Br)Br  3  54